Loss of ammonia: 10 computed examples (electronic energies, gas phase; closed-shell steps only; ±0.6 kcal/mol)

(barrier; kcal/mol)
CC1(C)CC(N)CO1 | CC1(C)C=CCO1.N | 73
CS[C@@H](N)O[C@](C)(N)O | CSC(N)OC(C)=O.N | 35
C=CCC(N)(CC)OCC | C=C/C=C(\CC)OCC.N | 72
CC(=O)OCC(N)[O-] | C=C([O-])OCC=O.N | 26
CN(N)C(=O)O | C=NC(=O)O.N | 73
C[C@@H](N)[C@](C)(N)O | C/C(N)=C(/C)O.N | 81
NCPCCCO | C=PCCCO.N | 49
C[C@@H](N)N[C@]1(C)CN1C | C=CNC1(C)CN1C.N | 73
C[C@@](N)(O)C[C@](C)(O)Cl | CC(=O)CC(C)(O)Cl.N | 38
CC(N)(O)/C=C\O | CC(=O)/C=C\O.N | 35